[R]C=CCCl with hydrogen sulfide (addition): computed barriers for 7 substituents R (gas phase, electronic energies; relative to separate molecules; lowest routes found; ±0.6 kcal/mol)

R = dimethylphosphino: CP(C)/C=C/CCl.S → CP(C)CC(S)CCl

| R | barrier relative to R = H (kcal/mol) | reaction energy (kcal/mol) |
|---|---|---|
| H | 0.0 | -23.6 |
| dimethylphosphino | +1.9 | -20.8 |
| isopropyl | +3.0 | -20.9 |
| chloromethyl | +3.2 | -20.9 |
| mercapto | +3.7 | -20.7 |
| methoxymethyl | +3.9 | -21.4 |
| benzyl | +5.1 | -21.5 |
(R = H: 46.1 kcal/mol)